Substituent effects on [R]CC(=O)OC(C)=O with chloride (substitution at carbon), computed (gas phase, electronic energies; relative to the pair in contact; products in contact; lowest routes found; ±4 kJ/mol)

R = amino: CC(=O)OC(=O)CN.[Cl-] → CC(=O)Cl.NCC(=O)[O-]

R,barrier / kJ/mol,reaction energy / kJ/mol
propynyl,76,63
trifluoromethyl,78,38
difluoromethyl,84,60
methylthio,84,57
methoxycarbonyl,86,56
methylsulfonyl,91,60
allyl,93,76
4-pyridyl,96,73
phenyl,98,79
carboxymethyl,100,79
tert-butyl,101,81
amino,102,84